Isomers by computed energy, kJ/mol (gas phase, no zero-point energy; best shapes found; from a machine-learned potential, ±2 kJ/mol)

N=C(CN)CCl  0
N=CC(N)CCl  6
N/C=C(/N)CCl  10
NC/C(N)=C\Cl  12
NC1(CCl)CN1  59
NCC1(Cl)CN1  68

CS(=O)CC=N  0
C[S+](O)/C=C/[NH-]  88
[CH2-][S+](C)OC=N  94
[CH2-][S+](O)CC=N  120

CC(=O)NC(F)(F)F  0
CC(=N)OC(F)(F)F  54
C=C(N)OC(F)(F)F  97

COC(=O)CC=N  0
CO/C(O)=C\C=N  95
COC1(O)CC=N1  129

O=C(F)C1(S)CCOC1  0
C=CC(S)(CO)C(=O)F  36
COCCC(=S)C(=O)F  77
CCOCC(=S)C(=O)F  78
O[C@]1(F)S[C@]12CCOC2  80

C=C1CC(C(=C)C)=N1  0
C#C/C=C(\N)C(=C)C  16
C#CCC(=N)C(=C)C  31